Loss of methane, calculated (gas phase, no zero-point energy; products apart; closed-shell steps only)

reaction energy, barrier in kcal/mol
- CC(=O)[C@@H](C)[C@](C)(F)CO → C.C[C@@H]1C(=O)OC[C@@]1(C)F: -6 ± 1, 74 ± 1
- CCCCC(C)(C)C(Cl)C=O → C.CCCC/C(C)=C(/Cl)C=O: 16 ± 1, 104 ± 1
- C/N=C(/CC(C)F)SC → C.C=NC(=S)CC(C)F: 17 ± 1, 70 ± 1
- CC(N)C1(C)COC1 → C.CC1(C=N)COC1: 16 ± 1, 85 ± 2
- CB(OC#N)OC(S)Cl → C.N#COB1OC(Cl)S1: 6 ± 1, 53 ± 1
- CC(C)NC=C=N → C.C/C=N\C=C=N: 13 ± 1, 86 ± 2